Calculated relative energies of isomers, kcal/mol (gas phase, electronic energies; best shapes found; ±0.6 kcal/mol)

| isomer | energy |
|---|---|
| C[C@@H]1N[C@@H](F)C(=O)O1 | 0.0 |
| CC1NC(F)=C(O)O1 | 34.9 |
| CC(O)NC(F)=C=O | 42.5 |